Loss of acetaldehyde, calculated barrier and reaction energy (electronic energies, gas phase; products apart; closed-shell steps only; ±3 kJ/mol)

(barrier, reaction energy; kJ/mol)
C=CON1COC(Br)C1 | BrC1C=NCO1.CC=O | 99 | -142
C=CON1COC(Br)C1 | BrC1CN=CO1.CC=O | 108 | -163
C[C@@H](O)N(C)[Si@H](O)F | CC=O.CN[SiH](O)F | 204 | 56
C/C(O)=C/[C@@H](C)O[C@@H](C)F | C/C=C/C(C)(O)F.CC=O | 210 | 48
CO[C@@]1([C@H](C)O)C(S)=C[C@H]1C | CC=O.CO[C@H]1C(S)=C[C@H]1C | 392 | 66
CCO[C@@H](C)[C@H](F)CCCl | CC=O.CCC(F)CCCl | 408 | 15